Calculated reactions, lowest barriers found (gas phase, electronic energies; products apart; ±0.6 kcal/mol)

Reactions of OC1N(O)C1(O)O
- O.O=C/C(O)=N/O: barrier 36.1 kcal/mol   reaction energy -18.0 kcal/mol  (loss of water)
- O.O=C1C(O)N1O: barrier 53.8 kcal/mol   reaction energy 21.0 kcal/mol  (loss of water)

* * *

Reactions of CCC(Cl)c1cccs1
- C/C=C/c1cccs1.Cl: barrier 48.1 kcal/mol   reaction energy 14.7 kcal/mol  (loss of hydrogen chloride)
- C[C@@H]1[C@@H](Cl)[C@@]12C=CCS2: barrier 87.9 kcal/mol   reaction energy 29.5 kcal/mol
- CC/C(Cl)=C1/C=CCS1: barrier 93.8 kcal/mol   reaction energy 13.5 kcal/mol  ([1,5] hydrogen shift)
- CC/C(Cl)=C1\C=CCS1: barrier 96.8 kcal/mol   reaction energy 13.8 kcal/mol  ([1,5] hydrogen shift)
- CCC(Cl)C=C=CC=S: barrier 107.0 kcal/mol   reaction energy 46.5 kcal/mol